Computed activation energies (electronic energies, gas phase; relative to separate molecules; closed-shell steps only)

reaction, barrier (kcal/mol)
F[C@@H]1CN=C[C@@H]1Br >> Br.FC1C=CN=C1  46.8 ± 0.5
F[C@@H]1CN=C[C@@H]1Br >> BrC1C=CN=C1.F  64.8 ± 0.5
F[C@@H]1CN=C[C@@H]1Br >> FC1(Br)CC=NC1  70.0 ± 0.5
F[C@@H]1CN=C[C@@H]1Br >> C=NC(Br)/C=C\F  76.6 ± 2.1
F[C@@H]1CN=C[C@@H]1Br >> [C-]#[N+]CC(F)CBr  78.9 ± 0.5
F[C@@H]1CN=C[C@@H]1Br >> F[C@@H](Br)[C@H]1C=NC1  84.2 ± 0.5
C#CCC(C)(C)CNC >> C=C=C.CNC=C(C)C  55.7 ± 0.6
C#CCC(C)(C)CNC >> C#CCC(C)(C)C.C=N  89.1 ± 2.1
C#CCC(C)(C)CNC >> C#CCC(C)C.C=NC  106.5 ± 0.7
COC(O)(F)Br.O=C1NCC1F >> COC(=O)F.O=C(Br)NCCF  55.4 ± 0.8
COC(O)(F)Br.O=C1NCC1F >> COC(F)(Br)OC(=O)NCCF  55.5 ± 0.8
CC/C(C)=C(/CC)OBr >> Br.C/C=C(/C)C(=O)CC  11.2 ± 2.1
CC/C(C)=C(/CC)OBr >> CCC(=O)C(C)(Br)CC  13.9 ± 2.7
CC/C(C)=C(/CC)OBr >> C=C(C)C(=O)CC.CBr  48.6 ± 2.1
C=C(S)[C@@H](C)[C@H](C)O >> C/C=C(/C)S.CC=O  40.9 ± 0.6
C=C(S)[C@@H](C)[C@H](C)O >> CC(=S)[C@@H](C)[C@H](C)O  57.3 ± 0.6
C=C(S)[C@@H](C)[C@H](C)O >> C/C=C(/C)S.C=CO  58.0 ± 0.6
C=C(S)[C@@H](C)[C@H](C)O >> C/C=C(\C)S.C=CO  62.4 ± 0.6
C=C(S)[C@@H](C)[C@H](C)O >> C=C(S)/C(C)=C/C.O  71.7 ± 0.6
C=C(S)[C@@H](C)[C@H](C)O >> C=CC(C)C(=C)S.O  71.9 ± 0.6
C=C(S)[C@@H](C)[C@H](C)O >> C#C[C@@H](C)[C@H](C)O.S  83.2 ± 0.6
CC1(C)CCNNS1 >> CC(C)(S)CCN=N  43.2 ± 2.1
CC1(C)CCNNS1 >> C=C(C)CCNNS  70.0 ± 2.1
CC1(C)CCNNS1 >> CC(C)([S-])CC[NH+]=N  70.8 ± 2.1
CC1(C)CCNNS1 >> CC(C)=CCNNS  78.6 ± 0.7
CC1(C)CCNNS1 >> C=CC(C)(C)SNN  81.3 ± 0.6
CC1(C)CCNNS1 >> CC1(C)CC(N)NS1  85.8 ± 0.6
CC1(C)CCNNS1 >> C=NNSC(C)(C)C  108.8 ± 0.6
CCOP1CC1.P[C@@H]1[C@H]2O[C@@H]12 >> CCOP1CC[C@@H]2O[C@H]1[C@H]2P  50.4 ± 2.1
C#CC(O)C#CC(C)C >> C#C.CC(C)C#CC=O  75.5 ± 0.4
C#CC(O)C#CC(C)C >> C#CC(C)C.C#CC=O  81.4 ± 0.4
CC(C(S)S)N(C)C >> CC(C=S)N(C)C.S  46.4 ± 0.6
CC(C(S)S)N(C)C >> CC=C(S)S.CNC  54.7 ± 0.6
CC(C(S)S)N(C)C >> C=CN(C)C.SCS  68.8 ± 0.6
CC(C(S)S)N(C)C >> CCN(C)C.S=CS  74.8 ± 0.6
CC1=C(Br)COC1 >> Cc1cocc1Br.[H][H]  57.2 ± 0.5
CC1=C(Br)COC1 >> C=C(Br)C(C)C=O  66.5 ± 2.1
CC1=C(Br)COC1 >> CC1=CC(Br)OC1  83.4 ± 2.1
C[C@@H]1OP[C@@H](N)[C@]1(C)Cl >> C[C@@H]1O[P-][C@@H]([NH3+])[C@]1(C)Cl  54.7 ± 0.6
C[C@@H]1OP[C@@H](N)[C@]1(C)Cl >> C[C@@H]1OP=C[C@]1(C)Cl.N  77.6 ± 0.6
C[C@@H]1OP[C@@H](N)[C@]1(C)Cl >> C[C@H](OPC=N)[C@@H](C)Cl  104.8 ± 0.6
NCSC1CO1 >> NCSCC=O  41.8 ± 0.4
NCSC1CO1 >> NCOCC=S  45.4 ± 0.4
NCSC1CO1 >> C=N.SC1CO1  47.2 ± 0.4